Computed reactions, easiest found (gas phase, electronic energies; products apart)

# F[C@@H]1N[C@H](CS)O1
→ N=CCS.O=CF: energy change -8 ± 2 kJ/mol, activation energy 147 ± 2 kJ/mol
→ N=CF.O=CCS: energy change +22 ± 2 kJ/mol, activation energy 179 ± 2 kJ/mol

* * *

# C#C/C(=N\CC)OC
→ C=C=C(/N=C/C)OC: energy change +22 ± 2 kJ/mol, activation energy 170 ± 2 kJ/mol
→ C=C=C=NCC.C=O: energy change +121 ± 2 kJ/mol, activation energy 252 ± 3 kJ/mol
→ C#CC(=N)OC.C=C: energy change +89 ± 2 kJ/mol, activation energy 312 ± 2 kJ/mol
→ C=NC(=C=CC)OC: energy change +35 ± 2 kJ/mol, activation energy 316 ± 2 kJ/mol
→ C#C[C-](NCC)[O+]=C: energy change +227 ± 2 kJ/mol, activation energy 350 ± 9 kJ/mol
→ COC1=C=CC(C)N1: energy change +43 ± 2 kJ/mol, activation energy 408 ± 2 kJ/mol

* * *

# C=NC1(C)CC=CO1
→ CC1=NCC(C=O)C1: energy change -75 ± 2 kJ/mol, activation energy 163 ± 2 kJ/mol
→ C=NC(=C)C/C=C\O: energy change +51 ± 2 kJ/mol, activation energy 212 ± 2 kJ/mol
→ C=N.Cc1ccco1: energy change +33 ± 2 kJ/mol, activation energy 230 ± 2 kJ/mol
→ C=CC1CN=C(C)O1: energy change -43 ± 2 kJ/mol, activation energy 245 ± 3 kJ/mol
→ C=NC(=C)CCC=O: energy change +28 ± 2 kJ/mol, activation energy 268 ± 2 kJ/mol

* * *

# CC(=C=C=CO)C(=O)F
→ CC(=C=CC=O)C(=O)F: energy change -63 ± 3 kJ/mol, activation energy 201 ± 3 kJ/mol